Computed barriers and reaction energies (gas phase, no zero-point energy; reactants and products apart; machine-learned potential)

reactant: C/[CH:1]=C1/C[S:2][S:3]1
product: C[CH:1]1C(=[S:3])C[S:2]1
bonds: broken S2–S3; formed C1–S2
reaction energy: -1.1 ± 0.4 kcal/mol
barrier: 37.4 ± 2.0 kcal/mol

reactant: C/C=[C:1]1/[CH2:2][S:3][S:4]1
product: CC=[C:1]=[S:4].[CH2:2]=[S:3]
bonds: broken C1–C2, S3–S4
reaction energy: 34.6 ± 0.4 kcal/mol
barrier: 60.8 ± 2.1 kcal/mol


reactant: C=C(N)CO[PH2:1].F[C@H]1[C@@H](Cl)[O:3][O:2]1
product: C=C(N)CO[PH2:1]1[O:2]C(F)C(Cl)[O:3]1
bonds: broken O2–O3; formed P1–O2, P1–O3
reaction energy: -118.2 ± 0.8 kcal/mol
barrier: 6.0 ± 0.8 kcal/mol


reactant: CC(C)CCC(=[NH:1])[OH:2]
product: CC(C)CCC([NH2:1])=[O:2]
bonds: broken O2–H3; formed N1–H3
reaction energy: -11.0 ± 0.6 kcal/mol
barrier: 35.6 ± 0.6 kcal/mol

reactant: CC(C)CC[C:1](=[NH:2])[OH:3]
product: CC(C)CC[C:1]#[N:2].[OH2:3]
bonds: broken C1–O3, N2–H4; formed O3–H4
reaction energy: 8.2 ± 0.6 kcal/mol
barrier: 65.3 ± 0.6 kcal/mol

reactant: CC(C)C[CH2:1][C:2](=N)[OH:3]
product: CC(C)C[CH:1]=[C:2]=N.[OH2:3]
bonds: broken C1–H4, C2–O3; formed O3–H4
reaction energy: 35.4 ± 0.6 kcal/mol
barrier: 83.4 ± 0.6 kcal/mol

reactant: CC(C)C[CH2:1][C:2](=N)[OH:3]
product: CC(C)C[CH3:1].N=[C:2]=[O:3]
bonds: broken C1–C2, O3–H4; formed C1–H4
reaction energy: 5.2 ± 0.6 kcal/mol
barrier: 87.9 ± 0.6 kcal/mol

reactant: CC(CC[C:2](O)=[NH:3])[CH3:1]
product: C[C@@H]1CC[C@:2](O)([NH2:3])[CH2:1]1
bonds: broken C1–H4; formed C1–C2, N3–H4
reaction energy: -0.1 ± 0.6 kcal/mol
barrier: 91.3 ± 0.6 kcal/mol